Isomers by computed energy, kcal/mol (gas phase, electronic energies; best shapes found; ±0.7 kcal/mol)

| isomer | energy |
|---|---|
| CN1[C][C@@]2(F)CCC[C@@H]1O2 | 0.0 |
| CC(F)=C=NC1CCCO1 | 4.9 |
| CN1[C][C@@H](F)[C@@H]2CCO[C@@H]21 | 8.1 |
| CN(C#CF)C1CCCO1 | 36.7 |
| C=CCC(O)N(C)C#CF | 46.6 |

| isomer | energy |
|---|---|
| CCCC(=O)/C(O)=C/C#N | 0.0 |
| CCCC(=O)C(=O)CC#N | 0.6 |
| CC/C=C1\OC(=N)CC1=O | 2.0 |
| CCCC1(O)O/C1=C/C#N | 30.4 |